Easiest reactions found, calculated (electronic energies, gas phase; reactants and products apart; machine-learned potential)

reaction, barrier, reaction energy (kcal/mol)
C#CC(=S)C(C)(C=N)CF >> CC1(CF)C=[NH+]C=C=C1[S-]  28.1 ± 0.7  19.0 ± 0.7
C#CC(=S)C(C)(C=N)CF >> CC1(CF)C(=N)CC2=C1S2  64.2 ± 0.7  16.8 ± 0.7
C#CC(=S)C(C)(C=N)CF >> C#CC=S.C=C(C=N)CF  72.7 ± 2.1  24.0 ± 0.7
CSNC1C=C1.C[C@H]1C[Si@H]1Cl >> CSNC1=C[C@@H]1[C@@H](C)C[SiH2]Cl  47.2 ± 0.8  -40.8 ± 0.8
C=CN(O)SC(=S)CF >> O/N=C\CSC(=S)CF  23.0 ± 0.7  -20.0 ± 0.6
C=CN(O)SC(=S)CF >> C=CN=O.FCC(=S)S  29.2 ± 0.6  16.8 ± 0.6
C=CN(O)SC(=S)CF >> C/C=[N+](\[O-])SC(=S)CF  36.5 ± 0.6  -0.3 ± 0.6
C=CN(O)SC(=S)CF >> C=CN(O)S/C(S)=C\F  60.0 ± 0.6  9.5 ± 0.6
[O-]/C(Cl)=C\OC(F)(F)F >> [O-]/C(=C\Cl)OC(F)(F)F  30.7 ± 0.7  -0.3 ± 0.6
CC(Cl)(Cl)[C@]1(C)C[C@H]1N >> C/C(Cl)=C(/C)CC=N.Cl  29.6 ± 0.6  4.9 ± 0.6
CC(Cl)(Cl)[C@]1(C)C[C@H]1N >> C/C(Cl)=C(/C)C(N)CCl  58.8 ± 0.6  -8.0 ± 0.6
CC(Cl)(Cl)[C@]1(C)C[C@H]1N >> C=CC(C)(N)C(C)(Cl)Cl  86.9 ± 2.1  -5.6 ± 0.6
COC(C)(N)COC[SiH3] >> CC(=N)COC[SiH3].CO  54.0 ± 0.6  14.2 ± 0.6
COC(C)(N)COC[SiH3] >> COC(C)(N)CO[SiH2]C  61.5 ± 0.6  -48.0 ± 0.6
COC(C)(N)COC[SiH3] >> CC(=O)COC[SiH3].CN  75.4 ± 0.6  7.7 ± 0.6
COC(C)(N)COC[SiH3] >> C.COC(=N)COC[SiH3]  90.1 ± 2.1  5.8 ± 0.6
COC(C)(N)COC[SiH3] >> C.COC(=[NH2+])COC[SiH2-]  94.4 ± 0.7  62.8 ± 0.6